Isomers by computed energy, kcal/mol (gas phase, no zero-point energy; best shapes found; ±0.5 kcal/mol)

CN1CCC1=C=O  0.0
C=[N+]1CC/C1=C\[O-]  1.6
C=NCCC#CO  9.3
C[N+]1=CC/C1=C\[O-]  9.8

N#CCSNC=N  0.0
N#C[CH-]/[S+]=N/CN  30.1
N#CCSN1CN1  44.3

CC(CC[N+](=O)[O-])OS(C)(=O)=O  0.0
CC(C/C=[N+](\[O-])O)OS(C)(=O)=O  12.7
C=[N+]([O-])OCC(C)OS(C)(=O)=O  26.7

C=N[C@@H](C)[C@H](C)OCN  0.0
C[C@@H]1OCNN(C)[C@H]1C  5.0
C=NN(C)[C@@H](C)[C@H](C)O  11.0